[1,5] hydrogen shift, calculated barrier and reaction energy (electronic energies, gas phase; closed-shell steps only)

(barrier, reaction energy; kcal/mol)
NC(N)=C(Cl)C(=O)N=O>>N=C(N)/C(Cl)=C(\O)N=O  6.8 ± 2.1  4.5 ± 2.1
O=C1C(=O)C1=NS>>O=C1C(O)=C1N=S  18.2 ± 0.5  1.4 ± 2.1
C=C/C(CCN)=C(\O)S>>C/C=C(/CCN)C(=O)S  21.6 ± 0.6  -14.6 ± 0.6
C=C=NC(C)=C=C=S>>C#C/N=C(/C)C=C=S  34.4 ± 0.6  -4.5 ± 0.6
C=C1C=C(C)N=CP1>>C=C1CC(C)=NC=P1  35.2 ± 0.6  -4.0 ± 0.6
[NH3+]Cc1cccs1>>NCC1=[S+]CC=C1  65.1 ± 0.5  16.7 ± 0.5
NCCC#C/N=C\F>>NCC=C=C=NCF  80.8 ± 0.6  9.9 ± 0.6
C=C=C/C=C\CO>>C#C/C=C/CCO  82.2 ± 0.3  0.9 ± 0.3
[NH3+]Cc1ccccc1>>[NH3+]C=C1C=CCC=C1  99.3 ± 0.6  29.0 ± 0.6